Calculated reactions (electronic energies, gas phase; products apart; closed-shell steps only; from a machine-learned potential)

CCC1(/C(C)=[C:1](/[CH3:2])[NH2:3])CC1 → CCC1(C(C)=[C:1]=[NH:3])CC1.[CH4:2] (loss of methane): broken C1-C2, N3-H4; formed C2-H4; ΔE +26.0 ± 0.7 kcal/mol; barrier 107.1 ± 2.1 kcal/mol